Loss of ethylene, calculated reaction energy and barrier (electronic energies, gas phase; products apart; closed-shell steps only; from a machine-learned potential)

(reaction energy, barrier; kcal/mol)
- CCC(=S)CSC → C=C.CSCC=S: 31 ± 1, 73 ± 2
- CCOCC(C)(O)SC → C=C.CSC(C)(O)CO: 15 ± 1, 73 ± 1
- C=CCCC(=O)ON → C=C.C=CC(=O)ON: 27 ± 1, 72 ± 1
- CCC(CCS)C(=N)O → C=C.N/C(O)=C\CCS: 37 ± 1, 66 ± 1
- C=C=C(CC)C(S)(Cl)C#N → C=C.CC#CC(S)(Cl)C#N: 31 ± 1, 61 ± 1
- C=NC(=N)CC → C=C.CN=C=N: 23 ± 1, 60 ± 1
- CCOC#CC(C)(Cl)NOC → C=C.CONC(C)(Cl)C=C=O: -13 ± 1, 34 ± 1
- C#CC(C)(CC)C(C)=S → C=C.C=C=C(C)C(C)=S: 19 ± 1, 54 ± 1
- CCCC(=O)C(=S)CC → C=C.CCCC(=O)C=S: 31 ± 1, 66 ± 2
- CCSC(=O)C(=S)C(C)CC → C=C.CCC(C)C(=S)C(O)=S: 29 ± 1, 56 ± 1
- CCOC(C)(C)COC#N → C=C.CC(C)(O)COC#N: 17 ± 1, 70 ± 1
- C=CC(=O)/C(F)=C(\O)Cl → C=C.O=C=C(F)C(=O)Cl: 32 ± 1, 56 ± 1